Calculated start, saddle point and product (electronic energies, gas phase; from a machine-learned potential, ±0.4 kcal/mol)

CO[C@]1(C)[C@H](O)C1(C)C → C=C1C(O)C1(C)C.CO (loss of methanol)

Start (Å)
C -0.5 1.7 -1.6
O 0.4 1.6 -0.5
C -0.1 0.7 0.4
C -1.4 1.1 1.1
C 1.0 -0.0 1.2
O 2.3 0.4 0.9
C 0.2 -0.8 0.1
C -0.7 -1.9 0.6
C 1.0 -1.1 -1.1
H -0.7 0.8 -2.1
H -1.5 2.2 -1.3
H -0.0 2.4 -2.4
H -1.3 2.1 1.5
H -2.2 1.0 0.5
H -1.5 0.4 2.0
H 0.8 -0.2 2.2
H 2.9 -0.4 0.9
H -1.1 -1.7 1.6
H -0.2 -2.8 0.7
H -1.5 -2.0 -0.1
H 1.6 -2.0 -1.0
H 1.6 -0.3 -1.5
H 0.3 -1.4 -1.9

Saddle point (Å), 76.9 kcal/mol above the start
C -0.3 1.8 -1.7
O 0.3 1.8 -0.4
C -0.2 0.5 0.7
C -1.3 1.2 1.3
C 1.0 -0.2 1.2
O 2.3 0.2 0.9
C 0.1 -0.9 0.2
C -0.9 -1.9 0.6
C 0.7 -1.2 -1.2
H 0.2 1.1 -2.3
H -1.3 1.4 -1.6
H -0.3 2.8 -2.1
H -0.5 2.1 0.3
H -2.3 0.9 1.0
H -1.1 1.5 2.3
H 0.9 -0.5 2.3
H 2.8 -0.6 0.9
H -1.3 -1.7 1.6
H -0.4 -2.9 0.6
H -1.7 -2.0 -0.1
H 1.2 -2.1 -1.1
H 1.5 -0.4 -1.4
H -0.0 -1.2 -2.0

Product (Å), +19.2 kcal/mol from the start
C 0.7 2.5 -1.8
O 1.8 1.9 -1.4
C -0.8 0.1 0.9
C -1.7 1.1 0.7
C 0.4 -0.3 1.5
O 1.6 0.3 1.1
C -0.4 -1.2 0.5
C -1.1 -2.4 1.1
C 0.2 -1.4 -0.9
H 0.9 3.0 -2.7
H -0.2 1.9 -2.0
H 0.3 3.3 -1.0
H 1.7 1.5 -0.5
H -2.5 1.0 0.0
H -1.6 2.0 1.2
H 0.4 -0.6 2.5
H 2.3 -0.3 1.1
H -1.4 -2.2 2.1
H -0.4 -3.3 1.1
H -1.9 -2.7 0.5
H 0.9 -2.3 -0.9
H 0.7 -0.5 -1.3
H -0.6 -1.7 -1.6

Changing bonds at start, saddle and product (Å; atoms numbered as listed): O2–C3 1.39, 1.74, 3.88; C4–H13 1.09, 1.55, 3.57; O2–H13 2.61, 1.15, 0.96